Computed activation energies (electronic energies, gas phase; relative to separate molecules)

CP(C)CC=N.S

| product | barrier (kJ/mol) | kind |
|---|---|---|
| CP(C)CC(N)S | 118 ± 2 | addition |
| CP(C)CCNS | 272 ± 9 | addition |
| CP(C)C.N=CS | 369 ± 2 |  |

---

N#Cc1ccc(CC=N)cc1.S

| product | barrier (kJ/mol) | kind |
|---|---|---|
| N=CCc1ccc(C(=N)S)cc1 | 206 ± 4 | addition |
| N#CC1=CCC(S)(CC=N)C=C1 | 248 ± 4 | addition |

---

CC(=N)c1ccc(F)cc1.S

| product | barrier (kJ/mol) | kind |
|---|---|---|
| CC(N)(S)c1ccc(F)cc1 | 110 ± 3 | addition |
| CC(=N)C1(S)C=CC(F)=CC1 | 254 ± 3 | addition |
| CC(=N)C1=CC=C(F)CC1S | 260 ± 3 | addition |
| CC(=N)[C@@H]1C=CC(F)=C[C@H]1S | 266 ± 3 | addition |
| CC(=N)C1=CCC(F)(S)C=C1 | 266 ± 3 | addition |
| CC(=N)C1=CC=C(F)C(S)C1 | 268 ± 9 | addition |
| CC(=N)C1=C[C@@H](S)[C@H](F)C=C1 | 281 ± 9 | addition |

---

CC(=N)c1ccco1.S

| product | barrier (kJ/mol) | kind |
|---|---|---|
| CC(N)(S)c1ccco1 | 104 ± 3 | addition |
| CC(=N)C1=CC(S)CO1 | 206 ± 9 | addition |
| C/C(NS)=C1/CC=CO1 | 208 ± 3 | addition |
| CC(=N)C1(S)CC=CO1 | 209 ± 3 | addition |
| CC(=N)C1=CCC(S)O1 | 225 ± 3 | addition |

---

CC(=N)S(C)=O.S

| product | barrier (kJ/mol) | kind |
|---|---|---|
| CS(=O)C(C)(N)S | 146 ± 2 | addition |
| C[C-](NS)[S+](C)O | 174 ± 2 | addition |

---

CC(=N)F.S

| product | barrier (kJ/mol) | kind |
|---|---|---|
| CC(N)(F)S | 155 ± 2 | addition |
| CC(=N)S.F | 189 ± 2 |  |